Loss of acetaldehyde, calculated barrier (electronic energies, gas phase; closed-shell steps only; machine-learned potential, ±0.6 kcal/mol)

(barrier; kcal/mol)
C[C@@H](O)[C@H](C=N)C=S → CC=O.N=C/C=C/S: 34.7
C#C[C@@](O)(C(C)=O)[C@H](C)O → C#C/C(O)=C(\C)O.CC=O: 35.3
C/C(OC(C)O)=C(/N)O → CC(=O)C(N)O.CC=O: 37.8
C[C@@H](O)[C@H](C=N)C=S → CC=O.N/C=C\C=S: 41.0
CC[C@@](C)(F)CO[C@@H](C)O → CC=O.CCC(C)(F)CO: 45.4
C=COC(C)CCC=C=S → C/C=C\CC=C=S.CC=O: 48.2
C/C(OC(C)O)=C(/N)O → C/C(O)=C(/N)O.CC=O: 49.0
C=COC(C)CCC=C=S → C=CCCC=C=S.CC=O: 49.4
C/C(=C/O)[C@@](C)(P)[C@H](C)O → C/C(P)=C(\C)CO.CC=O: 49.8
CC(O)SC(C)(C)NN → CC(C)(S)NN.CC=O: 52.2
C/C(=C/O)[C@@](C)(P)[C@H](C)O → C/C(=C/O)C(C)P.CC=O: 86.1
C#C[C@@](O)(C(C)=O)[C@H](C)O → C#CC(=O)C(C)O.CC=O: 101.3